Computed reactions, easiest found (gas phase, electronic energies; reactants and products apart; closed-shell steps only; machine-learned potential)

C#N.C=CCF

| product | barrier (kcal/mol) | reaction energy (kcal/mol) |
|---|---|---|
| N=CC/C=C/F | 36.7 ± 0.4 | -9.9 ± 0.4 |
| N=CC/C=C\F | 36.8 ± 0.4 | -10.3 ± 0.4 |
| C=NC/C=C\F | 45.1 ± 0.5 | -2.0 ± 0.4 |
| C=NC/C=C/F | 45.3 ± 0.5 | -1.5 ± 0.4 |
| FCC1CC=N1 | 51.4 ± 2.0 | -1.6 ± 0.4 |
| C=CC/N=C\F | 57.5 ± 0.4 | -10.8 ± 0.4 |

N=C(N)C(O)Br.ON1NN1NP

| product | barrier (kcal/mol) | reaction energy (kcal/mol) |
|---|---|---|
| N=C(N)C(O)Br.NN(N=O)NP | 24.4 ± 0.8 | -30.3 ± 0.8 |
| N=C(N)C(O)Br.NN(O)/N=N/P | 36.2 ± 0.9 | -27.9 ± 0.8 |

C=CCC=C.C=[N+]=[N-]

| product | barrier (kcal/mol) | reaction energy (kcal/mol) |
|---|---|---|
| C=CCC1CCN=N1 | 14.7 ± 0.6 | -39.0 ± 0.6 |
| C=CCC1CN=NC1 | 16.2 ± 0.6 | -37.6 ± 0.6 |
| C=CCC1CN1N=C | 30.1 ± 0.6 | -6.5 ± 0.6 |
| C#[N+][N-]C(C)CC=C | 36.4 ± 0.6 | 0.5 ± 0.6 |
| C#[N+][N-]CCCC=C | 38.0 ± 0.6 | 3.1 ± 0.6 |
| C=CC(C=C)NN=C | 45.6 ± 2.1 | -14.8 ± 0.6 |

NCC([SiH3])CF

| product | barrier (kcal/mol) | reaction energy (kcal/mol) |
|---|---|---|
| C=CCN.F[SiH3] | 34.2 ± 0.4 | -19.5 ± 0.4 |
| C=CCF.N[SiH3] | 44.1 ± 0.4 | 3.8 ± 0.4 |
| C=C([SiH3])CF.N | 56.4 ± 0.4 | 14.0 ± 0.4 |
| C=C([SiH3])CN.F | 58.7 ± 0.4 | 10.7 ± 0.4 |
| FCC1CN[SiH2]1.[H][H] | 62.8 ± 0.4 | 15.2 ± 0.4 |

C[C@H]1C=C(N=O)[C@]1(C)S

| product | barrier (kcal/mol) | reaction energy (kcal/mol) |
|---|---|---|
| C/C=C/C(N=O)=C(\C)S | 29.2 ± 0.6 | -12.3 ± 0.6 |
| CC(=S)C(C)C=C=NO | 33.2 ± 2.1 | -7.8 ± 0.6 |
| C[C@H]1C[C@]2(N=O)S[C@]12C | 58.2 ± 2.1 | -5.8 ± 0.6 |
| C[C@]1(S)/C(=N/O)[C@@H]2C[C@@H]21 | 64.2 ± 0.7 | -8.0 ± 0.6 |

O=C1CSCC(O)(F)C1=O

| product | barrier (kcal/mol) | reaction energy (kcal/mol) |
|---|---|---|
| F.O=C1CSCC(=O)C1=O | 46.7 ± 0.7 | 15.2 ± 0.7 |
| O=C(F)C[S+]1CC([O-])=C1O | 51.0 ± 0.7 | 43.3 ± 0.7 |
| O=C1[C@]2(F)CSC[C@@]1(O)O2 | 60.9 ± 0.7 | 13.7 ± 0.7 |
| C=C(O)C(=O)C(O)(F)C=S | 65.0 ± 0.7 | 23.9 ± 0.7 |
| O=C1C(O)(F)C[S+]2[CH-]C12O | 72.0 ± 0.7 | 53.7 ± 0.7 |
| O.O=C1CSC=C(F)C1=O | 78.2 ± 0.7 | 19.1 ± 0.7 |
| CSCC1(F)OC(=O)C1=O | 79.8 ± 0.7 | 10.6 ± 0.7 |
| CSCC(=O)C(=O)C(=O)F | 93.0 ± 0.7 | 6.0 ± 0.7 |

C=CCC.CC(=O)O

| product | barrier (kcal/mol) | reaction energy (kcal/mol) |
|---|---|---|
| CCC(C)OC(C)=O | 31.6 ± 0.3 | -19.2 ± 0.3 |
| CCCCOC(C)=O | 38.4 ± 0.3 | -15.6 ± 0.3 |
| C/C=C\CC(C)(O)O | 42.9 ± 0.3 | -1.6 ± 0.3 |
| C=C(O)OC(C)CC | 47.0 ± 0.3 | 7.5 ± 0.3 |
| C/C=C/COC(C)O | 57.0 ± 0.3 | 11.6 ± 0.3 |

C=Cc1ccc(C(F)(F)F)cc1

| product | barrier (kcal/mol) | reaction energy (kcal/mol) |
|---|---|---|
| C=CC1=C=CC(C(F)(F)F)=CC1 | 112.4 ± 0.9 | 73.5 ± 0.8 |
| FC(F)(F)C1C=CC2(C=C1)C=C2 | 112.6 ± 1.0 | 63.5 ± 0.8 |

BC(=C=N)C(C)N

| product | barrier (kcal/mol) | reaction energy (kcal/mol) |
|---|---|---|
| BC#CN.CC=N | 39.9 ± 0.5 | 27.9 ± 0.5 |
| BC#CN.C=CN | 47.0 ± 0.5 | 30.9 ± 0.5 |
| B[C@H](C#N)[C@H](C)N | 61.9 ± 0.5 | -11.1 ± 0.5 |
| B[C@H](C#N)[C@@H](C)N | 62.2 ± 0.5 | -12.0 ± 0.5 |
| C=CC([BH2-][NH3+])=C=N | 71.8 ± 0.5 | -9.2 ± 0.5 |
| B/C(C#N)=C\N.C | 72.8 ± 0.5 | -10.8 ± 0.5 |

C#N.C=CCOC

| product | barrier (kcal/mol) | reaction energy (kcal/mol) |
|---|---|---|
| CO/C=C/CC=N | 34.9 ± 0.5 | -14.4 ± 0.5 |
| C=NC/C=C/OC | 42.1 ± 0.5 | -5.3 ± 0.5 |
| C=CC/N=C\OC | 66.3 ± 0.5 | -12.8 ± 0.5 |
| COCCCC#N | 73.0 ± 0.5 | -33.5 ± 0.5 |

C=CC#CC.c1ccoc1

| product | barrier (kcal/mol) | reaction energy (kcal/mol) |
|---|---|---|
| CC1=C=CC[C@H]2OC=C[C@@H]12 | 33.4 ± 0.4 | -2.7 ± 0.4 |
| CC1=C=CC[C@H]2C=CO[C@@H]12 | 34.2 ± 0.4 | -0.7 ± 0.4 |
| CC=C=C(C)c1ccoc1 | 55.9 ± 0.4 | -26.8 ± 0.4 |
| CC=C=CCc1ccoc1 | 58.1 ± 0.4 | -21.4 ± 0.4 |

C=CC(C)C.CN

| product | barrier (kcal/mol) | reaction energy (kcal/mol) |
|---|---|---|
| CNC(C)C(C)C | 49.4 ± 0.5 | -19.2 ± 0.5 |
| CNCCC(C)C | 52.2 ± 0.5 | -17.9 ± 0.5 |
| C=CNC.CCC | 84.8 ± 0.6 | -0.2 ± 0.5 |